Isomers, calculated energies in kcal/mol (electronic energies, gas phase; best shapes found; ±0.6 kcal/mol)

C[C@@H]1O[C@H]1N=C=CO < CC(C=O)C=C=NO < C/C=C/OC=C=NO < C#CN(O)C(O)C=C < C[C@@H]1O[C@H]1N1C=C1O < C#CN(O)[C@@H]1O[C@H]1C < C=C=[N+]([O-])[C@@H]1O[C@H]1C
0.0, 3.6, 25.0, 33.4, 37.0, 42.3, 45.7

CC[N+](C)(C)CC#N < CC[N+]#CCN(C)C < CCN(C)CC#[N+]C < [C-]#[N+]C[N+](C)(C)CC
0.0, 15.7, 19.0, 21.6

N#CC1(F)CCNC1 < C=NC/N=C/C(=C)F < FC1=C=NCNCC1 < FC1=CC[NH2+]CN=[C-]1
0.0, 33.4, 49.5, 93.3

CC[N+](C)(C)CCC(=O)O < CCOC(=[OH+])CCN(C)C < CCN(C)CCC(=[OH+])OC < CC[OH+]C(=O)CCN(C)C < CCN(C)CCC(=O)[OH+]C
0.0, 32.1, 36.5, 52.9, 56.8